[R]C(C=C)OCC=C: computed barriers for 5 substituents R (gas phase, no zero-point energy; products apart; closed-shell steps only; lowest routes found; machine-learned potential)

R = isopropyl: C=CCOC(C=C)C(C)C → C=C=CC(C)C.C=CCO

| R | barrier (kJ/mol) | reaction energy (kJ/mol) |
|---|---|---|
| chloromethyl | 324 ± 3 | 112 ± 3 |
| isopropyl | 329 ± 2 | 113 ± 2 |
| H | 341 ± 1 | 104 ± 1 |
| oxiranyl | 349 ± 2 | 110 ± 2 |
| dihydroxyboryl | 353 ± 3 | 86 ± 3 |